Calculated relative energies of isomers, kJ/mol (gas phase, no zero-point energy; best shapes found; machine-learned potential, ±2 kJ/mol)

isomer,energy
C=C(CC)[N+]1=NCC([O-])=C1,0
C=N[N+]1=C(CC)CC([O-])=C1,46
C=NN(C=C=O)C(=C)CC,78
C#COC/C(CC)=N\N=C,187

---

isomer,energy
CC(=N)C(F)=C(C)C,0
C=C(C)/C(F)=C(/C)N,16
C=C(N)C(F)=C(C)C,18
C=C(C)[C-](F)C(=C)[NH3+],264

---

isomer,energy
C=CCC(=C)C#N,0
C=C1CCC1C#N,18
CC1(C#N)C=CC1,26
N=C=C1CC=CC1,38
N#C[C@]12CC[C@H]1C2,40

---

isomer,energy
CNC1N=CCS1,0
C=NC1NCCS1,25
CN1C=NCCS1,35
CN1C2SCCN21,127
C/N=C/[NH+]=C\C[S-],199